Calculated reactions (gas phase, electronic energies; closed-shell steps only; ±0.7 kcal/mol)

{"reactant": "C/C=C(\\F)C(=O)CC(C)Cl", "reactions_kcal_mol": [{"product": "C/C=C(\\F)C(=O)/C=C/C.Cl", "barrier": 55.1, "type": "loss of hydrogen chloride"}, {"product": "C=CCC(=O)/C(F)=C/C.Cl", "barrier": 59.9, "type": "loss of hydrogen chloride"}, {"product": "C/C=C(F)/C(O)=C/C(C)Cl", "barrier": 73.0, "type": "[1,3] hydrogen shift"}, {"product": "C/C=C(\\F)C=O.C=C(C)Cl", "barrier": 81.0}, {"product": "CC[C@@]1(F)C[C@@H](Cl)CC1=O", "barrier": 101.3}]}